Calculated reactions, lowest barriers found (electronic energies, gas phase; products apart; closed-shell steps only; machine-learned potential)

From C[C@](O)(/C=C\F)[C@H]1CC1=O

| product | barrier (kcal/mol) | reaction energy (kcal/mol) |
|---|---|---|
| C=CC(C)(O)/C=C\F.[C-]#[O+] | 36.0 ± 0.7 | -16.0 ± 0.7 |
| C[C@H]1C(=O)O[C@@]1(C)/C=C\F | 56.9 ± 0.7 | -38.9 ± 0.7 |
| CC(=O)/C=C\F.O=C1CC1 | 83.4 ± 0.7 | 13.0 ± 0.7 |
| C[C@]1(O)C[C@@H](F)[C@H]2C(=O)[C@H]21 | 91.2 ± 0.9 | -18.0 ± 0.7 |

From COC(N)(C(C)=O)C(C)C

| product | barrier (kcal/mol) | reaction energy (kcal/mol) |
|---|---|---|
| CC(=O)C(=N)C(C)C.CO | 58.6 ± 0.7 | 16.1 ± 0.7 |
| C=C(O)C(N)(OC)C(C)C | 73.3 ± 0.7 | 14.1 ± 0.7 |
| CC(=O)C(=O)C(C)C.CN | 79.4 ± 0.7 | 9.1 ± 0.7 |
| CCC.COC(=N)C(C)=O | 98.4 ± 0.7 | 10.7 ± 0.7 |
| C.C=CC(N)(OC)C(C)=O | 99.8 ± 2.1 | 24.6 ± 0.7 |

From C=C(C)N(O)CCOC

| product | barrier (kcal/mol) | reaction energy (kcal/mol) |
|---|---|---|
| C=C(C)/N=C\COC.O | 61.5 ± 0.7 | -21.7 ± 0.6 |
| C=CN(O)C(=C)C.CO | 72.4 ± 0.6 | 16.2 ± 0.6 |
| C=C(C)[NH+]([O-])CCOC | 76.6 ± 0.6 | 17.4 ± 0.6 |